Isomers, calculated energies in kcal/mol (electronic energies, gas phase; best shapes found; from a machine-learned potential)

C=C[C@H]1OCN[C@@H]1C < C/C=N/CC/C=C\O < C=C[C@@H](O)[C@@H](C)N=C < C=C[C@@]1(O)[C@@H](C)N1C
0.0, 3.3 ± 0.6, 7.7 ± 0.6, 18.7 ± 0.6

COC1CCC(C)(C)S1 < CO[C@@H]1C[C@H](C(C)C)S1 < COC(S)CC=C(C)C
0.0, 15.5 ± 0.6, 18.8 ± 0.6

CBN=C=CCC < CB/N=C\C1CC1 ≈ CBN=CC1CC1 < CBNC#CCC < CBNC1=CC1C
0.0, 2.5 ± 0.5, 2.5 ± 0.5, 6.8 ± 0.5, 21.2 ± 0.5

CCC(=S)C(N)N=N < N=NC(N)C1(S)CC1 < NC(N=[NH2+])C1([S-])CC1
0.0, 9.2 ± 0.6, 31.4 ± 0.6

C/N=C1\OCC1(C)F < C=C(F)/C(=N\C)OC < C=N/C(OC)=C(/C)F
0.0, 5.4 ± 0.6, 15.3 ± 0.6

C/C(Cl)=C(/F)C(C)(F)CCl < C/C(CF)=C(/F)C(C)(Cl)Cl < CC(Cl)(Cl)[C@@]1(F)C[C@]1(C)F
0.0, 6.3 ± 0.7, 12.7 ± 0.7

CCC(C)C(C)=O < C[C@@H]1CCC[C@H]1O < CCCC(C)C=O < CCCCCC=O
0.0, 1.9 ± 0.3, 7.1 ± 0.3, 7.7 ± 0.3

OC[C@H]1N=C[C@@H](F)O1 < O[C@@H]1CO[C@H](F)C=N1 < COC(F)/C=N\C=O < N=CC(F)OCC=O < O=C/C=N\C(O)CF
0.0, 3.5 ± 0.6, 13.3 ± 0.6, 16.5 ± 0.6, 16.8 ± 0.6

CC1=C([C@@H](C)P)[C@@H](Cl)C[C@H]1C < C/C=C(\C)[C@@]1([C@H](C)Cl)P[C@@H]1C < C/C=C(C)/C(=C(\C)Cl)C(C)P < CC1=C([C@@H](C)P)[C@](C)(Cl)[C@H]1C < C=C(Cl)[C@@]1([C@@H](C)P)[C@H](C)[C@@H]1C
0.0, 14.9 ± 0.8, 18.2 ± 0.8, 18.3 ± 0.8, 29.2 ± 0.8

N=C(O)C(=O)O < O=C1ONC1O < [O-]C(O)=C=[NH+]O < O=C=C(O)NO
0.0, 56.9 ± 0.4, 73.8 ± 0.4, 83.2 ± 0.4